[1,3] hydrogen shift, calculated (electronic energies, gas phase; closed-shell steps only; ±0.6 kcal/mol)

barrier in kcal/mol
[SiH3]CCC(S)(N[SiH3])[SiH2][SiH3]>>[SiH3]CCC([S-])([NH2+][SiH3])[SiH2][SiH3]  32
O=C1CC=NC1Cl>>OC1=C(Cl)N=CC1  81
CC(=O)/C=C/C(O)C(F)(F)F>>CC(O)=C=CC(O)C(F)(F)F  66
C=CC(O)C(=O)O>>C=CC(O)=C(O)O  75
CS(=O)(=O)/C=C\CO>>CS(=O)(O)=C=CCO  66
C=CC(O)C(F)(F)F>>C/C=C(/O)C(F)(F)F  80
O=C(C=S)/C=N\C1CC1>>OC(=C=NC1CC1)C=S  75
C=CNC1=COCOC(C)O1>>C/C=N/C1=COCOC(C)O1  63
C[C@H](C(=O)[SiH3])[C@@H](N)S>>C/C(=C(\O)[SiH3])C(N)S  68
C[C@H]1C[C@H](O)N=C(O)O1>>C[C@H]1C[C@H](O)NC(=O)O1  37
C=C(C)C/C(=N/C)[SiH2]C>>C=C(C)/C=C(/NC)[SiH2]C  58
C=C(N)C(C)C(=C)OC=N>>C=C(OC=N)C(C)C(C)=N  69
N/C=C/C(N)[SiH2]N>>N=CCC(N)[SiH2]N  66
[BH3-]C(C=[OH+])P(C)C>>BC(CO)P(C)C  1
C=C=C1NC=NOC1Cl>>C=CC1=NC=NOC1Cl  63